Loss of ethane, calculated reaction energy and barrier (electronic energies, gas phase; products apart; closed-shell steps only)

reaction energy, barrier in kcal/mol
CC[C@@H](S)S[C@H](C)C(C)=N>>CC.CC(=N)C(C)SC=S  14.0 ± 0.7  81.5 ± 0.7
CCCC(=C(C)C)C(C)F>>C=C(C)C(=C)C(C)F.CC  20.4 ± 0.7  79.8 ± 2.1
CCC(C)(N)CC#CP>>CC.CC(=N)CC#CP  17.3 ± 0.6  102.9 ± 0.6
CC/C(OCN1CC1)=C(/C)N>>CC.CC(=N)[C]OCN1CC1  66.9 ± 0.8  97.0 ± 0.8
C=CC[C@@H](S)[C@](C)(CC)SC>>C=CC/C(S)=C(/C)SC.CC  16.4 ± 0.8  109.8 ± 0.8
CCC(N)(CCN)SC>>CC.CSC(=N)CCN  11.8 ± 0.6  103.0 ± 0.6